Computed reactions and barriers (electronic energies, gas phase; reactants and products apart; closed-shell steps only; from a machine-learned potential)

reactant: C1=[N:1]C2ON2S1.CC(CN)=[C:2]=S
product: C/C(CN)=[C:2](\[S-])[N+:1]1=CSN2OC21
bonds: formed N1–C2
reaction energy: -0.1 ± 0.8 kcal/mol
barrier: 14.5 ± 0.9 kcal/mol

reactant: C=C(N)[C:1](C)([NH2:2])[O:3]CC
product: C=C(N)[C:1](C)=[NH:2].CC[OH:3]
bonds: broken C1–O3, N2–H4; formed O3–H4
reaction energy: 12.0 ± 0.6 kcal/mol
barrier: 50.8 ± 0.6 kcal/mol

reactant: C=C(N)C(C)(N)[O:1][CH2:2][CH3:3]
product: C=C(N)C(C)(N)[OH:1].[CH2:2]=[CH2:3]
bonds: broken O1–C2, C3–H4; formed O1–H4
reaction energy: 17.9 ± 0.6 kcal/mol
barrier: 70.9 ± 0.6 kcal/mol

reactant: C=C(N)[C:1](C)([NH2:2])[O:3][CH2:4]C
product: C=C(N)[C:1](C)=[O:3].C[CH2:4][NH2:2]
bonds: broken C1–N2, O3–C4; formed N2–C4
reaction energy: 5.6 ± 0.6 kcal/mol
barrier: 73.2 ± 0.6 kcal/mol

reactant: CCOC(C)(N)C(=[CH2:1])[NH2:2]
product: CCOC(C)(N)C(=[CH-:1])[NH3+:2]
bonds: broken C1–H3; formed N2–H3
reaction energy: 67.8 ± 0.7 kcal/mol
barrier: 75.5 ± 0.7 kcal/mol

reactant: BrC1=[CH:1]C[CH2:2]N1
product: BrC1=[NH+][CH-:2]C[CH2:1]1
bonds: broken C2–H3; formed C1–H3
reaction energy: 29.6 ± 0.4 kcal/mol
barrier: 62.0 ± 0.4 kcal/mol

reactant: BrC1=C[CH2:1]C[NH:2]1
product: BrC1=[N:2]C[CH:1]=C1.[H:3][H:4]
bonds: broken C1–H3, N2–H4; formed H3–H4
reaction energy: 22.9 ± 0.4 kcal/mol
barrier: 67.3 ± 0.4 kcal/mol

reactant: BrC1=[CH:1]C[CH2:2][NH:3]1
product: BrC([CH:1]1C[CH2:2]1)=[NH:3]
bonds: broken C2–N3; formed C1–C2
reaction energy: 6.5 ± 0.4 kcal/mol
barrier: 68.9 ± 2.1 kcal/mol

reactant: BrC1=C[CH2:1][CH2:2]N1
product: Br[C-](C=[CH2:1])[NH+]=[CH2:2]
bonds: broken C1–C2
reaction energy: 37.7 ± 0.5 kcal/mol
barrier: 71.3 ± 2.0 kcal/mol

reactant: C1C[NH:4][C:2]([Br:1])=[CH:3]1
product: C1C[N:4]=[CH:2][CH:3]1[Br:1]
bonds: broken Br1–C2, N4–H5; formed Br1–C3, C2–H5
reaction energy: -7.7 ± 0.4 kcal/mol
barrier: 78.5 ± 2.0 kcal/mol

reactant: BrC1=CC[CH2:1][NH:2]1
product: BrC1=CC[CH:1]=[N:2]1.[H:3][H:4]
bonds: broken C1–H3, N2–H4; formed H3–H4
reaction energy: 27.1 ± 0.4 kcal/mol
barrier: 99.8 ± 0.4 kcal/mol

reactant: BC1=C(O)[N:1](C)[CH2:2]1
product: BC(/C(O)=[N:1]/C)=[CH2:2]
bonds: broken N1–C2
reaction energy: -7.3 ± 0.5 kcal/mol
barrier: 28.1 ± 0.5 kcal/mol

reactant: BC1=[C:1]([OH:2])[N:3](C)C1
product: BC(C[NH:3]C)=[C:1]=[O:2]
bonds: broken C1–N3, O2–H4; formed N3–H4
reaction energy: -12.9 ± 0.5 kcal/mol
barrier: 54.9 ± 0.5 kcal/mol

reactant: C[N:1]1[O:2][CH:3]1[CH:4]=N
product: C[N:1]([CH:3]=[O:2])[CH:4]=N
bonds: broken N1–O2, C3–C4; formed N1–C4
reaction energy: -68.6 ± 0.4 kcal/mol
barrier: 39.3 ± 2.1 kcal/mol

reactant: C[N:1]1[O:2][CH:3]1C=N
product: C[NH:1][C:3](C=N)=[O:2]
bonds: broken N1–O2, C3–H4; formed N1–H4
reaction energy: -68.8 ± 0.4 kcal/mol
barrier: 41.1 ± 2.1 kcal/mol

reactant: N=CC1[N:2]([CH3:1])[O:3]1
product: N=CC([N:2]=[CH2:1])[OH:3]
bonds: broken C1–H4, N2–O3; formed O3–H4
reaction energy: -44.1 ± 0.4 kcal/mol
barrier: 49.2 ± 0.4 kcal/mol

reactant: C1([CH:4]=[NH:5])[N:2]([CH3:1])[O:3]1
product: [C@H]1([N:2]=[CH2:1])[O:3][C@H:4]1[NH2:5]
bonds: broken C1–H6, N2–O3; formed O3–C4, N5–H6
reaction energy: -30.7 ± 0.4 kcal/mol
barrier: 49.6 ± 0.4 kcal/mol

reactant: CN1O[CH:1]1C=[NH:2]
product: CN1O/[C:1]1=C/[NH2:2]
bonds: broken C1–H3; formed N2–H3
reaction energy: 13.7 ± 0.4 kcal/mol
barrier: 70.5 ± 0.4 kcal/mol

reactant: CC(N)[C:1](O)=[S:2].CC1OC=[N:3][O:4]1
product: C[C@@H]1OC=[N:3][C@@:1](O)([C@@H](C)N)[S:2][O:4]1
bonds: broken N3–O4; formed C1–N3, S2–O4
reaction energy: -22.3 ± 0.8 kcal/mol
barrier: 49.6 ± 2.2 kcal/mol

reactant: C[CH:1]1[CH2:2][S:3]C=C(N)[O:4]1
product: C[CH:1]=[CH2:2].NC(C=[S:3])=[O:4]
bonds: broken C1–O4, C2–S3
reaction energy: 14.9 ± 0.6 kcal/mol
barrier: 36.8 ± 0.6 kcal/mol

reactant: C[CH:1]1[CH2:2]S[CH:3]=C(N)[O:4]1
product: C/[CH:1]=[CH:2]\S[CH2:3]C(N)=[O:4]
bonds: broken C1–O4, C2–H5; formed C3–H5
reaction energy: -10.6 ± 0.6 kcal/mol
barrier: 60.2 ± 0.6 kcal/mol

reactant: NC1=CSC[CH:2]([CH3:1])[O:3]1
product: N/C(=C/SC[CH:2]=[CH2:1])[OH:3]
bonds: broken C1–H4, C2–O3; formed O3–H4
reaction energy: 8.7 ± 0.6 kcal/mol
barrier: 63.0 ± 0.6 kcal/mol

reactant: CC1CSC=[C:1]([NH2:2])[O:3]1
product: CC(CSC=[C:1]=[NH:2])[OH:3]
bonds: broken C1–O3, N2–H4; formed O3–H4
reaction energy: 21.8 ± 0.6 kcal/mol
barrier: 63.9 ± 0.6 kcal/mol

reactant: C[CH:1]1O[C:4](N)=C[S:3][CH2:2]1
product: C[C:1](O[CH:4](N)C=[S:3])=[CH2:2]
bonds: broken C1–H5, C2–S3; formed C4–H5
reaction energy: 22.2 ± 0.6 kcal/mol
barrier: 79.9 ± 0.6 kcal/mol

reactant: C/N=C1\OC[C:1]1([OH:2])[OH:3]
product: C/N=C1\OC[C:1]1=[O:3].[OH2:2]
bonds: broken C1–O2, O3–H4; formed O2–H4
reaction energy: 10.3 ± 0.6 kcal/mol
barrier: 46.6 ± 0.6 kcal/mol

reactant: C/N=[C:1]1\[O:2]C[C:3]1(O)[OH:4]
product: C[N+]#[C-:1].O[C:3](C[OH:2])=[O:4]
bonds: broken C1–O2, C1–C3, O4–H5; formed O2–H5
reaction energy: -3.0 ± 0.6 kcal/mol
barrier: 49.9 ± 0.6 kcal/mol

reactant: C/N=[C:1]1\[O:2][CH2:3][C:4]1(O)O
product: CN=[C:1]=[O:2].O[C:4](O)=[CH2:3]
bonds: broken C1–C4, O2–C3
reaction energy: -8.9 ± 0.6 kcal/mol
barrier: 53.1 ± 0.6 kcal/mol

reactant: C/N=[C:1]1\OC[C:2]1(O)[OH:3]
product: C/N=[CH:1]\OC[C:2](O)=[O:3]
bonds: broken C1–C2, O3–H4; formed C1–H4
reaction energy: -19.6 ± 0.6 kcal/mol
barrier: 62.2 ± 0.6 kcal/mol